Calculated relative energies of isomers, kJ/mol (gas phase, electronic energies; best shapes found; ±3 kJ/mol)

C=C1SP(C)(=O)OC1(F)CF < C=C1SP(C)OOC1(F)CF < C=POOC(F)(CF)C(C)=S
0, 408, 538

CCP(C)C(=S)[SiH2]COC < COC[SiH2][C@]1(S)[C@@H](C)P1C < COC[SiH2]C(=S)C(C)PC
0, 1, 12